Loss of ammonia, calculated (gas phase, electronic energies; products apart; closed-shell steps only; from a machine-learned potential)

(barrier, reaction energy; kJ/mol)
CCC=C=C(N)O → CCC=C=C=O.N: 168 ± 2, 45 ± 2
NC(O)(/C=C/O)C[SiH3] → N.O=C(/C=C/O)C[SiH3]: 174 ± 2, 9 ± 2
N[C@]1(O)CCS[C@@H]1C(=S)S → N.O=C1CCSC1C(=S)S: 180 ± 3, 49 ± 3
CB(C)CCN → C=CB(C)C.N: 210 ± 2, 55 ± 2
COC(N)(N)OC → COC(=N)OC.N: 230 ± 2, 28 ± 2
C/C(CN)=C(\N)CF → C=C(C)/C(N)=C/F.N: 241 ± 2, 43 ± 2
NC1CC(O)=C1F → N.O=C1CC=C1F: 245 ± 2, 17 ± 2
CP/C(C)=C\CC(Br)ON → CP/C(C)=C\CC(=O)Br.N: 268 ± 9, -156 ± 3
C[C@]1(N)C[C@@H](Cl)C[C@H]1O → CC1=C[C@@H](Cl)C[C@H]1O.N: 275 ± 3, 54 ± 3
C[C@]1(N)C[C@@H](Cl)C[C@H]1O → C=C1C[C@@H](Cl)C[C@H]1O.N: 296 ± 3, 74 ± 3
C[C@]1(N)CCC=C[C@H]1ON → C=C1CCC=CC1ON.N: 303 ± 3, 80 ± 3
CC(C)(N)CCl → C=C(C)CCl.N: 312 ± 2, 76 ± 2